Calculated reactions and barriers (electronic energies, gas phase; products apart)

reactant: CC[NH:1]S[OH:2]
product: CC[NH2+:1]S[O-:2]
bonds: broken O2–H3; formed N1–H3
reaction energy: +24 ± 1 kcal/mol
barrier: 40 ± 1 kcal/mol

reactant: CC[NH:1][S:2][OH:3]
product: CC[N:1]=[S:2].[OH2:3]
bonds: broken N1–H4, S2–O3; formed O3–H4
reaction energy: +24 ± 2 kcal/mol
barrier: 60 ± 1 kcal/mol

reactant: C[CH2:1]N[S:2][OH:3]
product: C/[CH:1]=[NH+]/[S-:2].[OH2:3]
bonds: broken C1–H4, S2–O3; formed O3–H4
reaction energy: +12 ± 1 kcal/mol
barrier: 64 ± 2 kcal/mol